Loss of isocyanic acid, calculated barrier and reaction energy (gas phase, electronic energies; products apart; closed-shell steps only; machine-learned potential)

barrier, reaction energy in kJ/mol
NC(=O)C(O)C=O>>N=C=O.O/C=C\O  209 ± 2  114 ± 2
NC(=O)C(O)C=O>>N=C=O.O/C=C/O  188 ± 2  134 ± 2
C=C(Br)C(N)=O>>C=CBr.N=C=O  342 ± 2  76 ± 2
CCC(CNC=O)[SiH](C)C>>CCC(C)[SiH](C)C.N=C=O  394 ± 3  33 ± 3
NC(=O)C(O)C=O>>N=C=O.O=CCO  399 ± 2  85 ± 2
NNC(=O)Cl>>N=C=O.NCl  385 ± 8  74 ± 2